Calculated start, saddle point and product (gas phase, electronic energies; ±0.6 kcal/mol)

C=[N+]([O-])[O-].CN(C)/C=C/CO → C=[N+]([O-])OC.C[N-]/C=C/CO (substitution at carbon)

24
reactant, positions in Å
C 1.524 0.144 0.179
C 0.424 -0.307 -0.445
N 0.333 -0.812 -1.735
C -0.761 -1.739 -1.935
C 1.562 -1.182 -2.380
C 1.394 0.800 1.523
O 1.180 2.203 1.458
H 2.491 0.160 -0.308
H -0.542 -0.242 0.047
H -0.541 -2.739 -1.531
H -0.968 -1.838 -3.001
H -1.645 -1.349 -1.433
H 2.227 -0.322 -2.443
H 1.347 -1.527 -3.392
H 2.092 -1.981 -1.840
H 0.572 0.329 2.074
H 2.309 0.656 2.103
H 0.251 2.299 1.157
C -2.204 1.215 2.641
N -2.093 1.166 1.327
O -2.597 0.195 0.656
O -1.456 2.095 0.691
H -2.731 0.412 3.121
H -1.755 2.053 3.142

24
transition state, 53.0 kcal/mol above the reactant
C -0.458 1.807 1.334
C -1.161 0.653 1.090
N -1.177 -0.073 -0.031
C -1.859 -1.337 0.061
C 0.706 -0.312 -0.911
C -0.599 2.526 2.618
O -1.448 3.706 2.535
H 0.150 2.253 0.555
H -1.772 0.289 1.931
H -1.174 -2.171 0.291
H -2.345 -1.586 -0.887
H -2.632 -1.338 0.841
H 0.373 0.248 -1.763
H 0.478 -1.363 -0.852
H 1.073 0.211 -0.045
H -1.019 1.853 3.374
H 0.353 2.903 2.996
H -2.012 3.523 1.779
C 2.503 -2.656 -2.479
N 2.248 -1.376 -2.614
O 1.875 -0.827 -3.681
O 2.370 -0.616 -1.515
H 2.416 -3.269 -3.357
H 2.801 -3.002 -1.509

24
product, +38.6 kcal/mol relative to the reactant
C -0.665 1.775 1.043
C -1.581 0.763 0.769
N -1.924 0.277 -0.405
C -2.851 -0.823 -0.368
C 0.849 -0.587 -1.115
C -0.409 2.224 2.421
O -1.119 3.456 2.797
H -0.177 2.292 0.224
H -2.036 0.308 1.670
H -2.410 -1.741 -0.786
H -3.744 -0.617 -0.971
H -3.194 -1.066 0.653
H 0.653 -0.076 -2.048
H 0.265 -1.502 -1.052
H 0.636 0.059 -0.270
H -0.710 1.447 3.131
H 0.642 2.461 2.604
H -1.818 3.497 2.139
C 3.783 -2.412 -1.629
N 2.727 -1.736 -1.985
O 2.147 -1.744 -3.077
O 2.259 -0.889 -0.974
H 4.242 -3.019 -2.387
H 4.126 -2.301 -0.620

Bond lengths, start to saddle to product (Å; atoms in order): N3–C5 1.44, 2.09, 2.99; C5–O22 5.41, 1.80, 1.45


CO/[NH+]=C1/[BH-]2CC21 → C=O.N=C1BCC1 (loss of formaldehyde)

15
reactant, positions in Å
C -2.375 0.741 -0.718
O -1.057 1.205 -0.967
N -0.237 0.092 -1.266
C 0.707 -0.162 -0.310
C 0.714 0.046 1.045
C 2.086 -0.445 1.451
B 1.623 -1.262 0.176
H -2.394 0.059 0.132
H -2.958 1.630 -0.492
H -2.784 0.239 -1.595
H 0.143 0.234 -2.190
H -0.119 0.286 1.696
H 2.159 -0.961 2.405
H 2.862 0.301 1.337
H 1.574 -2.428 -0.034

15
transition state, 39.3 kcal/mol above the reactant
C -1.305 1.543 -0.275
O -1.016 1.222 -1.511
N -0.684 -0.708 -1.601
C 0.214 -0.800 -0.645
C -0.136 -0.634 0.738
C 1.244 -0.416 1.326
B 1.566 -1.173 -0.041
H -0.821 0.689 0.463
H -0.729 2.390 0.114
H -2.366 1.550 -0.006
H -0.248 -0.625 -2.516
H -0.985 -1.085 1.240
H 1.458 -0.886 2.282
H 1.514 0.637 1.348
H 2.239 -2.130 -0.246

15
product, -15.7 kcal/mol relative to the reactant
C -1.928 1.847 -1.887
O -1.229 2.336 -2.739
N -0.619 -0.548 -1.011
C 0.179 -0.758 -0.038
C -0.052 -0.484 1.446
C 1.474 -0.644 1.744
B 1.686 -1.174 0.273
H -0.500 0.481 1.678
H -1.804 2.098 -0.824
H -2.727 1.134 -2.128
H -0.164 -0.789 -1.892
H -0.653 -1.268 1.904
H 1.757 -1.271 2.588
H 1.964 0.323 1.881
H 2.561 -1.709 -0.325

Bond lengths, start to saddle to product (Å; atoms in order): C1–H8 1.09, 1.23, 4.08; O2–N3 1.41, 1.96, 3.42; C5–B7 1.81, 1.95, 2.21; C5–H8 3.24, 1.51, 1.09